Easiest reactions found, calculated (gas phase, no zero-point energy; reactants and products apart; closed-shell steps only; from a machine-learned potential)

reaction, barrier, reaction energy (kcal/mol)
CN(C=O)C(=O)C(=O)N=N >> C[n+]1coc([O-])c1O.N#N  22.7 ± 0.7  -26.6 ± 0.7
CN(C=O)C(=O)C(=O)N=N >> C[n+]1coc(O)c1[O-].N#N  22.9 ± 0.7  -22.0 ± 0.7
CN(C=O)C(=O)C(=O)N=N >> CN1C(=O)[NH2+]N=C([O-])C1=O  56.0 ± 0.7  -0.3 ± 0.7
CN(C=O)C(=O)C(=O)N=N >> CN1C(=O)C2=NNOC1O2  81.8 ± 0.7  66.6 ± 0.7
CO[C@@]1(C)COS[C@@H]1N >> COC(C)(C=N)COS  49.9 ± 0.6  16.3 ± 0.6
CO[C@@]1(C)COS[C@@H]1N >> CO[C@@](C)(C=O)[C@@H](N)S  64.5 ± 2.1  -9.4 ± 0.6
CO[C@@]1(C)COS[C@@H]1N >> CC1=C(N)SOC1.CO  69.0 ± 0.7  13.3 ± 0.6
CO[C@@]1(C)COS[C@@H]1N >> CO[C@@H]1SOC[C@@]1(C)N  84.9 ± 0.6  -3.2 ± 0.6
BrC1=C2[CH-][S+]12.C[C@@H]1C[C@@H](P)N1 >> C[C@@H]1C[C@@]2([CH-][S+]=C2Br)[C@@H](P)N1  24.1 ± 0.8  -86.0 ± 0.8
C=C1S[C@@]2(CC)C[C@@H]12 >> C/C=C1\CC=C(C)S1  52.6 ± 0.6  -29.2 ± 0.6
C=C1S[C@@]2(CC)C[C@@H]12 >> C/C=C1/CC=C(C)S1  54.2 ± 0.6  -29.7 ± 0.6
C=C1S[C@@]2(CC)C[C@@H]12 >> CCC1=CC1C(C)=S  73.2 ± 0.6  15.8 ± 0.6
C=C1S[C@@]2(CC)C[C@@H]12 >> CCc1ccc(C)s1  88.5 ± 0.6  -46.0 ± 0.6
C=C1S[C@@]2(CC)C[C@@H]12 >> CCC1=C(C(C)=S)C1  91.4 ± 0.6  16.0 ± 0.6
CN1O/C1=C(/F)Br >> CN1C(=O)C1(F)Br  10.1 ± 2.1  -53.9 ± 0.5
C=CC(Cl)(CC)C1(C)CC1 >> C/C=C(\Cl)C1(C)CC1.C=C  60.6 ± 0.7  23.0 ± 0.7
C=CC(Cl)(CC)C1(C)CC1 >> CC[C@@]1(Cl)[C@@H]2CC[C@@]1(C)C2  70.4 ± 2.1  -17.7 ± 0.7
C=CC(Cl)(CC)C1(C)CC1 >> CCC1=C(C)CCCC1Cl  71.9 ± 2.1  -30.7 ± 0.7
C=CC(Cl)(CC)C1(C)CC1 >> C=CC(Cl)(CC)/C(C)=C\C  73.0 ± 0.7  -2.4 ± 0.7
C=CC(Cl)(CC)C1(C)CC1 >> C/C=C(\Cl)CC.CC1=CC1  74.4 ± 0.7  44.9 ± 0.7
C=CC(Cl)(CC)C1(C)CC1 >> C=C[C@@H](C)[C@](Cl)(C=C)CC  75.4 ± 2.1  -3.2 ± 0.7